Isomers, calculated energies in kJ/mol (gas phase, electronic energies; best shapes found; from a machine-learned potential)

isomer,energy
C=COC(F)OC(C)=O,0
C=COC(F)OCC=O,104 ± 3
C=CO[C@@H](F)O[C@H]1CO1,176 ± 3

---

isomer,energy
C=C(ONC)C(C)=O,0
CNOC1=C(C)OC1,133 ± 2
C=C=C(CO)ONC,144 ± 2
C/C([O-])=C1/C[NH+](C)O1,240 ± 2

---

isomer,energy
CC(=O)NC(Cl)C[O-],0
C=C([O-])NC(Cl)CO,23 ± 2
CC(=O)N[C-](Cl)CO,100 ± 2

---

isomer,energy
CC1(C)CCC(=O)C1N,0
CC1(C)CC(=O)CC1N,2 ± 3
CC1(C)CC(O)C=C1N,39 ± 3
CC1(C)C=C[C@H](O)[C@H]1N,67 ± 3
CC1(C)C[C@@H]2O[C@@H]2[C@H]1N,127 ± 3

---

isomer,energy
Cn1[c-][n+](C)cc1C(=O)O,0
[C-]#[N+]C(C)/C(=N/C)C(=O)O,63 ± 3
C/N=C1\C=C(C(=O)O)N1C,103 ± 3
C[N+]1=C=[N+](C)C(=C([O-])[O-])C1,154 ± 3

---

isomer,energy
CC(Cl)C[O-],0
C[C-](Cl)CO,86 ± 1
CC(Cl)[CH-]O,154 ± 2

---

isomer,energy
N[SiH2]CC(=O)SC[SiH3],0
NO[SiH2]C[C]SC[SiH3],386 ± 2
NOC1(SC[SiH3])C[SiH2]1,415 ± 2

---

isomer,energy
C[C@H]1[C@@H](C)CS[C@@H]1O,0
C[C@@H]1[C@H](O)SC[C@@H]1C,8 ± 2
C[C@H](C=O)[C@@H](C)CS,49 ± 2

---

isomer,energy
NOC1(F)COC(=O)C1=S,0
O=C1NOC(F)(CO)C1=S,5 ± 3
OC1=C2SNOC2(F)CO1,65 ± 3
NOC(F)(C=O)C(S)=C=O,73 ± 3
NOC(F)(C=O)C(=S)C=O,95 ± 3

---

isomer,energy
C=C/C(CC)=N\N(C)C,0
C=C/C(CC)=N/N(C)C,2 ± 3
CCC1=CCN1N(C)C,83 ± 3